Isomers by computed energy, kcal/mol (gas phase, no zero-point energy; best shapes found)

CCC/C([O-])=C/C(=O)C[N+](=O)[O-]  0.0
CCCC(=O)CC(=O)C=[N+]([O-])[O-]  0.3 ± 0.9
CCCC(=O)C([O-])C(=O)CN=O  20.1 ± 0.9
CC/C=C(\[O-])CC(=O)C[N+](=O)[O-]  20.9 ± 0.8

---

ClC1=CC=COC1  0.0
ClC1=COCC=C1  2.9 ± 0.5
C=C/C=C(/Cl)C=O  3.1 ± 0.5
ClC1=CC[C@H]2O[C@@H]12  11.0 ± 0.5
Cl[C@H]1[C@@H]2C=CO[C@H]12  14.5 ± 0.5

---

NC1(N)CCCO1  0.0
N=C(N)CCCO  1.8 ± 0.5
NC(N)=CCCO  11.5 ± 0.5

---

CB(C)CCC(=N)N  0.0
CB(C)CC=C(N)N  9.9 ± 0.6
CB(C)C/C=C(\[NH-])[NH3+]  52.9 ± 0.6

---

CC[C+](C1CC1)C1CC1  0.0
C=CCC[C+](C)C1CC1  2.5 ± 0.4
C[C+](CC1CC1)C1CC1  8.1 ± 0.4
CC1(C2CC2)C[CH+]CC1  11.8 ± 0.4
CC([CH+]C1CC1)C1CC1  15.4 ± 0.4
[CH+](CCC1CC1)C1CC1  17.1 ± 0.4
[CH2+]/C=C/CC(C)C1CC1  17.2 ± 0.4

---

C=C1CC(C)N(C)C(=S)N1  0.0
CC1=NC(=S)N(C)C(C)C1  6.5 ± 0.7
CC1=[N+](C)C([S-])=NC(C)C1  29.3 ± 0.7
C/N=C(\C)C/C(C)=N\C=S  31.1 ± 0.7
C=CC/C(C)=N\C(S)=N\C  34.1 ± 0.7
C=[N+]1C([S-])=N[C@H](C)C[C@H]1C  37.4 ± 0.7
C=[N+]1C([S-])=N[C@H](C)C[C@@H]1C  38.9 ± 0.7